Calculated reaction energies (electronic energies, gas phase; products apart; ±0.7 kcal/mol)

# CC/C(=N\C)C(=O)C1C=N1

| product | reaction energy (kcal/mol) | kind |
|---|---|---|
| CC/C(=N\C)C(=O)CC#N | -41.4 |  |
| C/C=C1\C(=O)[C@@H]2N[C@@H]2N1C | -20.1 |  |
| [C-]#[N+]CC(=O)/C(CC)=N/C | -18.0 |  |
| [C-]#[N+]/C=C(O)/C(CC)=N/C | -16.5 |  |
| C.C=NC(=C)C(=O)C1C=N1 | 22.6 | loss of methane |
| C=N/C(CC)=C(/O)C1C=N1 | 9.4 | [1,5] hydrogen shift |